[1,3] hydrogen shift, calculated reaction energy (gas phase, no zero-point energy; closed-shell steps only; ±0.8 kcal/mol)

(reaction energy; kcal/mol)
CSNC(=S)Nc1ccco1>>CS/N=C(/S)Nc1ccco1  12
C=CCNC(=S)NNC(C)=O>>C=CC[NH2+]/C([S-])=N/NC(C)=O  18
N#CNC(=S)NC1CO1>>N#C/N=C(\[S-])[NH2+]C1CO1  23
[SiH3]NC(=S)Nc1ccccc1>>[SiH3]/N=C(\[S-])[NH2+]c1ccccc1  31
CCCC(O)(O)C(=O)C(C)N>>CCCC(O)(O)/C(O)=C(/C)N  8
COc1ccc(NC(N)=S)cc1>>COC1=CC/C(=N/C(N)=S)C=C1  28